Lowest calculated barriers found (electronic energies, gas phase; ±0.03 eV)

reactant: CN[C@@]1([C@H](C=O)[C@H](N)F)CO1
product: C/N=C(/CO)[C@H](C=O)[C@H](N)F
barrier: 1.85 eV
reaction energy: -0.45 eV